Computed reactions and their energies (gas phase, no zero-point energy; reactants and products apart; closed-shell steps only; from a machine-learned potential)

reactant: OC/C(C#[C:1]Cl)=N/C#[C:2]F
product: OCC1=C=[C:1](Cl)[C:2](F)=C=N1
bonds: formed C1–C2
reaction energy: -80 ± 9 kJ/mol

---

reactant: CC(=S)/C=C/[CH:1]([OH:2])[O:3]N
product: CC(=S)/C=C/[CH:1]=[O:2].N[OH:3]
bonds: broken C1–O3, O2–H4; formed O3–H4
reaction energy: 50 ± 3 kJ/mol

reactant: CC(/C=C/[CH:2](O)ON)=[S:1]
product: C/C(=C/C=[C:2](/O)ON)[SH:1]
bonds: broken C2–H3; formed S1–H3
reaction energy: 0 ± 3 kJ/mol

reactant: CC(=S)/C=[CH:1]/[CH:2](ON)[OH:3]
product: CC(=S)C=[CH2:1].NO[CH:2]=[O:3]
bonds: broken C1–C2, O3–H4; formed C1–H4
reaction energy: 17 ± 3 kJ/mol

---

reactant: CC(C)/C(=C(\F)[CH2:2][NH2:3])[CH3:1]
product: CC(C)C(C(F)=[CH2:2])=[CH2:1].[NH3:3]
bonds: broken C1–H4, C2–N3; formed N3–H4
reaction energy: 48 ± 3 kJ/mol

reactant: C/C(C(C)C)=[C:1](/[F:2])[CH2:3]N
product: CC(C(C)C)=[C:1]=[CH:3]N.[FH:2]
bonds: broken C1–F2, C3–H4; formed F2–H4
reaction energy: 90 ± 3 kJ/mol

reactant: CC(C)/[C:1](C)=[C:2](\F)C[NH2:3]
product: CC(C)[C@@H:1](C)[C@:2]1(F)C[NH:3]1
bonds: broken N3–H4; formed C1–H4, C2–N3
reaction energy: 37 ± 3 kJ/mol

reactant: C/C(C(C)C)=[C:1](/F)[CH2:2][NH2:3]
product: C/C(C(C)C)=[CH:1]/F.[CH2:2]=[NH:3]
bonds: broken C1–C2, N3–H4; formed C1–H4
reaction energy: 97 ± 3 kJ/mol

reactant: C/[C:1](=C(/F)CN)[CH:2](C)[CH3:3]
product: C/[C:1](=C(/F)CN)[CH2:3][CH2:2]C
bonds: broken C1–C2, C3–H4; formed C1–C3, C2–H4
reaction energy: 1 ± 3 kJ/mol

---

reactant: C(N1CCN1)#[CH:3].F[C:1]1=[CH:2]OCO1
product: F[C@@:1]12OCO[C@@H:2]1[C@H:3]2[C]N1CCN1
bonds: formed C1–C3, C2–C3
reaction energy: -62 ± 4 kJ/mol

---

reactant: C1CN1C[C:5]#[CH:4].N=[CH:1][O:2]C=[O:3]
product: N=[CH:1]/[CH:4]=[C:5](/CN1CC1)[O:3]C=[O:2]
bonds: broken C1–O2; formed C1–C4, O3–C5
reaction energy: -152 ± 3 kJ/mol

---

reactant: C[S:1]/N=C(\N)[CH3:2].FCC(C=[CH2:3])=[CH2:4]
product: C[S+:1]([N-]C(N)=[CH2:2])[CH2:3]/C=C(\CF)[CH3:4]
bonds: broken C2–H5; formed S1–C3, H5–C4
reaction energy: 73 ± 4 kJ/mol

reactant: C=C(CF)[CH:4]=[CH2:3].CS/[N:1]=C(/C)[NH2:2]
product: C=C(CF)[CH2:4][CH2:3][N:1](SC)C(C)=[NH:2]
bonds: broken N2–H5; formed N1–C3, H5–C4
reaction energy: -50 ± 4 kJ/mol

reactant: C=CC(=C)CF.CS/[N:1]=C(\N)[CH3:2]
product: C=CC(=C)CF.CS[NH:1]C(N)=[CH2:2]
bonds: broken C2–H3; formed N1–H3
reaction energy: 60 ± 4 kJ/mol

reactant: CS/N=[C:1](/C)[NH2:2].FCC(C=[CH2:3])=[CH2:4]
product: CS/N=[C:1](/C)[CH2:4]/C(=C/[CH2:3][NH2:2])CF
bonds: broken C1–N2; formed C1–C4, N2–C3
reaction energy: -37 ± 4 kJ/mol

reactant: C/C(N)=N/S[CH3:1].C=C(CF)[CH:3]=[CH2:2]
product: C=C(CF)[CH2:3][CH2:2][CH2:1]S/N=C(/C)N
bonds: broken C1–H4; formed C1–C2, H4–C3
reaction energy: -90 ± 4 kJ/mol